Addition, calculated (electronic energies, gas phase; relative to separate molecules; closed-shell steps only)

(barrier, reaction energy; kcal/mol)
- CC1=C(CS)N1.CCC1C=C1 → CC[C@@H]1C[C@H]1[C@]1(CS)N=C1C: 4.0 ± 0.8, -87.3 ± 0.8
- N/C=C(\Cl)CN.OC1=NCC1=S → NC[C@@H](Cl)[C@H](N)N1CC(=S)C1=O: 19.2 ± 0.8, -32.1 ± 0.8
- N=C=C1NCO1.O=NC(=O)N1NO1 → N=C=C1OCN1C(O)(N=O)N1NO1: 25.6 ± 2.2, -21.7 ± 2.2
- C[C@@H]1[C@H](N)P1C.PC1C=N1 → C[C@@H]1[C@H](N[C@@H]2N[C@H]2P)P1C: 26.5 ± 0.7, -30.4 ± 0.7
- C#COC#CC.N#CC(Br)Br → C#COC(=C=C)C(=N)C(Br)Br: 28.9 ± 0.8, -27.1 ± 0.8
- CC(F)C(O)=S.O=C(O)OCS → C[C@@H](F)[C@@](O)(S)SCOC(=O)O: 31.0 ± 0.9, -6.0 ± 0.8
- CC1=C(C#N)N1.NC(F)=C=C=O → CC1=C(C(=N)C(=C=O)C(=N)F)N1: 32.6 ± 0.8, -26.9 ± 0.8
- CC1=C(NN)C1.N=NC1=CCN1 → C=C1CC1(NN)NNC1=CCN1: 35.0 ± 0.8, -27.4 ± 0.8
- C/C(N)=N/CS.NCN/N=C/Cl → CC(=N)N(CS)C(Cl)NNCN: 38.8 ± 0.9, -9.4 ± 0.8
- C=CCC(C)F.CNN1C=CC1 → CNN1C=C[C@@H]1CCC[C@H](C)F: 39.4 ± 0.9, -26.6 ± 0.8
- C=C(NC)NN.C=COC1NS1 → C/N=C(\C[C@@H](C)O[C@H]1NS1)NN: 41.1 ± 0.9, -33.0 ± 0.9
- C/C=C/N=O.CC(=O)ONS → CC(=O)ON(S)C(C)CN=O: 41.6 ± 0.8, -12.7 ± 0.8
- C=C(NC)NN.C=COC1NS1 → C=C(NN)N(C)[C@@H](C)O[C@@H]1NS1: 54.5 ± 0.9, -23.4 ± 0.8
- BOCC=N.CC(O)CS → BOCCNSCC(C)O: 74.2 ± 0.7, -7.3 ± 0.7
- CC1NC1(F)F.NC1C=CC1=O → C[C@@H]1N([C@@H]2C[C@H](N)C2=O)C1(F)F: 80.9 ± 0.8, -20.5 ± 0.8